Calculated reaction path (gas phase, electronic energies; ±1.5 kJ/mol)

CC(C)(CO)C(O)C=O → CC(C)(CO)[C@H]1O[C@@H]1O

Start (Å)
C 1.09 0.50 -1.31
C 0.34 -0.20 -0.18
C 1.29 -0.55 0.97
C -0.27 -1.50 -0.70
O -1.35 -1.29 -1.59
C -0.81 0.70 0.32
O -1.76 -0.05 1.04
C -0.33 1.85 1.16
O -0.74 2.03 2.28
H 1.47 1.48 -1.01
H 0.43 0.64 -2.17
H 1.94 -0.10 -1.62
H 1.98 -1.33 0.66
H 0.73 -0.91 1.83
H 1.88 0.31 1.28
H 0.49 -2.04 -1.26
H -0.58 -2.12 0.14
H -2.13 -1.12 -1.05
H -1.29 1.14 -0.57
H -1.88 0.42 1.88
H 0.42 2.52 0.71

Saddle point (Å), 239 kJ/mol above the start
C 0.97 0.53 -1.45
C 0.40 -0.22 -0.25
C 1.48 -0.48 0.80
C -0.17 -1.58 -0.67
O -1.42 -1.47 -1.33
C -0.80 0.57 0.31
O -1.61 -0.12 1.20
C -0.45 1.61 1.30
O -1.40 2.16 1.96
H 1.24 1.56 -1.18
H 0.24 0.57 -2.25
H 1.87 0.04 -1.82
H 2.16 -1.26 0.44
H 1.04 -0.83 1.73
H 2.09 0.40 0.99
H 0.52 -2.06 -1.37
H -0.26 -2.21 0.21
H -2.05 -1.26 -0.63
H -1.34 1.01 -0.54
H -2.14 1.51 1.75
H 0.55 1.90 1.62

Product (Å), 75 kJ/mol from the start
C 0.84 0.53 -1.55
C 0.42 -0.21 -0.28
C 1.61 -0.38 0.66
C -0.09 -1.61 -0.63
O -1.26 -1.59 -1.44
C -0.71 0.55 0.36
O -1.26 -0.00 1.59
C -0.65 1.28 1.62
O -1.46 2.35 1.91
H 1.14 1.55 -1.32
H 0.02 0.55 -2.27
H 1.69 0.02 -2.02
H 2.35 -1.04 0.22
H 1.30 -0.80 1.61
H 2.10 0.58 0.84
H 0.67 -2.14 -1.20
H -0.28 -2.17 0.29
H -2.02 -1.55 -0.86
H -1.49 0.87 -0.34
H -2.29 2.24 1.44
H 0.26 1.34 2.19

Changing bonds at start, saddle and product (Å; atoms numbered as listed): O7–H20 0.97, 1.80, 2.47; O7–C8 2.38, 2.09, 1.41; O9–H20 2.02, 1.01, 0.96